Retro-[2+2] cycloaddition: 10 computed examples (gas phase, no zero-point energy; products apart; closed-shell steps only; from a machine-learned potential)

reaction energy, barrier in kJ/mol
CCO[C@@]1(C)N=C[C@@]1(C)Cl → C#N.CCO/C(C)=C(/C)Cl: +14 ± 3, 249 ± 3
C=NOC1CSC1=C=C=O → C=CON=C.O=C=C=C=S: +23 ± 3, 232 ± 9
CCOCNC1=NC(O)C1 → C=CO.CCOCNC#N: +74 ± 3, 309 ± 3
CC[C@@H](N)[C@@H]1CON1 → C=O.CCC(N)C=N: -117 ± 2, 162 ± 9
CC/N=C1/CCS1 → C=C.CCN=C=S: +57 ± 2, 262 ± 2
CC1(N)C/C(=C/Br)O1 → C=C=CBr.CC(N)=O: +48 ± 2, 215 ± 2
CC1=CC(O)O1 → C#CC.O=CO: +12 ± 1, 252 ± 1
CCC1(C=N)CCO1 → C=C(C=N)CC.C=O: +41 ± 2, 234 ± 9
C[C@@]1(N2CC2)NO[C@@H]1O → CC(=N)N1CC1.O=CO: -196 ± 3, 169 ± 9
C/N=C1/N/C(=C(/N)O)C1C → CC=C=C(N)O.CN=C=N: +122 ± 3, 263 ± 3